Computed barriers and reaction energies (gas phase, no zero-point energy; reactants and products apart)

reactant: CC#C[C@@:1]([C@@H](C)N)([CH3:2])[Cl:3]
product: CC#C[C:1](C(C)N)=[CH2:2].[ClH:3]
bonds: broken C1–Cl3, C2–H4; formed Cl3–H4
barrier: 2.16 ± 0.03 eV
reaction energy: 0.70 ± 0.03 eV

reactant: CC#C[C@@:1](C)([Cl:2])[C@@H:3](C)N
product: CC#C/[C:1](C)=[C:3](\C)N.[ClH:2]
bonds: broken C1–Cl2, C3–H4; formed Cl2–H4
barrier: 2.17 ± 0.03 eV
reaction energy: 0.36 ± 0.03 eV

reactant: C[C@@H](N)[C@@:2](C)(C#C[CH3:1])[Cl:3]
product: CC(N)[C:2](C)=C=C=[CH2:1].[ClH:3]
bonds: broken C1–H4, C2–Cl3; formed Cl3–H4
barrier: 2.18 ± 0.03 eV
reaction energy: 1.16 ± 0.03 eV

reactant: C[C:1]#C[C@@:2](C)(Cl)[C@H:3](N)[CH3:4]
product: C[CH:1]=C=[C:2](C)Cl.N[CH:3]=[CH2:4]
bonds: broken C2–C3, C4–H5; formed C1–H5
barrier: 2.61 ± 0.03 eV
reaction energy: 1.07 ± 0.03 eV

reactant: C[C@H]([C@](C)(Cl)[C:2]#[C:1]C)[NH2:3]
product: C[C@@H]1[C@](C)(Cl)/[C:2](=[CH:1]\C)[NH:3]1
bonds: broken N3–H4; formed C1–H4, C2–N3
barrier: 3.20 ± 0.03 eV
reaction energy: -0.32 ± 0.03 eV


reactant: C[C@:1]12[C@H](CN1N)[S:3][S:2]2
product: C[C:1]12C(CN1N)[S:3]2=[S:2]
bonds: broken C1–S2; formed C1–S3
barrier: 1.24 ± 0.03 eV
reaction energy: 0.72 ± 0.02 eV

reactant: C[C@]12SS[C@H]1[CH2:1][N:2]2[NH2:3]
product: C[C@]1([N:2]=[NH:3])SS[C@H]1[CH3:1]
bonds: broken C1–N2, N3–H4; formed C1–H4
barrier: 2.19 ± 0.09 eV
reaction energy: -0.32 ± 0.03 eV

reactant: C[C@:1]12SS[C@H:2]1[CH2:3][N:4]2N
product: C/[C:1](SS[CH:2]=[CH2:3])=[N:4]\N
bonds: broken C1–C2, C3–N4
barrier: 2.44 ± 0.09 eV
reaction energy: -0.42 ± 0.03 eV


reactant: CC(=N)C[S:2][F:3].NCOC[SiH3:1]
product: CC(=N)C[SH:2].NCOC[SiH2:1][F:3]
bonds: broken Si1–H4, S2–F3; formed Si1–F3, H4–S2
barrier: 1.77 ± 0.03 eV
reaction energy: -2.86 ± 0.03 eV

reactant: C[C:2](CSF)=[NH:3].[SiH3]COC[NH2:1]
product: C[C:2](CSF)([NH:1]COC[SiH3])[NH2:3]
bonds: broken N1–H4; formed N1–C2, H4–N3
barrier: 2.08 ± 0.03 eV
reaction energy: -0.54 ± 0.03 eV


reactant: C/N=C\[N:1]1C=NC(=[S:2])[C:3]1=O
product: C\N=C/[N:1]=C/N=C1/[S:2][C:3]1=O
bonds: broken N1–C3; formed S2–C3
barrier: 1.70 ± 0.03 eV
reaction energy: 1.56 ± 0.03 eV

reactant: O=C1C(=S)N=[CH:2]N1/C=N\[CH3:1]
product: O=C1C([S-])=N[CH2:2]/[N+]1=C\N=[CH2:1]
bonds: broken C1–H3; formed C2–H3
barrier: 2.18 ± 0.03 eV
reaction energy: 1.53 ± 0.03 eV

reactant: C/N=[CH:1]\[N:2]1C=NC(=[S:3])C1=O
product: C/N=[CH:1]\[S:3]C1=NC=[N:2]C1=O
bonds: broken C1–N2; formed C1–S3
barrier: 2.27 ± 0.03 eV
reaction energy: 0.35 ± 0.03 eV

reactant: O=[C:3]1C(=S)N=C[N:2]1/C=N\[CH3:1]
product: O=[CH:3]C(=S)/N=C\[N:2]=C\N=[CH2:1]
bonds: broken C1–H4, N2–C3; formed C3–H4
barrier: 2.80 ± 0.03 eV
reaction energy: 1.14 ± 0.03 eV


reactant: CC#C[C:2](=C=[CH2:1])[S:3][CH3:4]
product: CC#C[C:2]#C[CH3:1].[S:3]=[CH2:4]
bonds: broken C2–S3, C4–H5; formed C1–H5
barrier: 1.86 ± 0.03 eV
reaction energy: 0.90 ± 0.02 eV

reactant: C=C=[C:1](C#[C:2]C)[S:3][CH3:4]
product: C=C=[C:1]=C=[CH:2]C.[S:3]=[CH2:4]
bonds: broken C1–S3, C4–H5; formed C2–H5
barrier: 2.18 ± 0.02 eV
reaction energy: 1.43 ± 0.03 eV

reactant: CSC(=[C:2]=[CH2:1])[C:3]#C[CH3:4]
product: CSC1=[C:2]([CH3:1])[C:3]1=C=[CH2:4]
bonds: broken C4–H5; formed C1–H5, C2–C3
barrier: 2.47 ± 0.03 eV
reaction energy: 0.83 ± 0.02 eV

reactant: CSC(=C=[CH2:1])C#[C:2]C
product: CSC(=C=[CH:2]C)C#[CH:1]
bonds: broken C1–H3; formed C2–H3
barrier: 2.70 ± 0.03 eV
reaction energy: 0.12 ± 0.02 eV

reactant: C=[C:1]=C(C#C[CH3:2])SC
product: C=[CH:1]C(=C=C=[CH2:2])SC
bonds: broken C2–H3; formed C1–H3
barrier: 2.72 ± 0.02 eV
reaction energy: -0.30 ± 0.02 eV

reactant: C=C=[C:1](C#C[CH3:2])[S:3]C
product: C=C=[C:1]=C=C=[CH2:2].C[SH:3]
bonds: broken C1–S3, C2–H4; formed S3–H4
barrier: 3.07 ± 0.02 eV
reaction energy: 1.61 ± 0.03 eV


reactant: CC(=C/N=[CH2:1])/C(C)=[C:2](/C)O
product: CC1=C(C)[C:2](C)(O)[CH2:1]N=C1
bonds: formed C1–C2
barrier: 1.06 ± 0.03 eV
reaction energy: -0.94 ± 0.03 eV


reactant: [O-]C(c1ccnc[cH:2]1)=[CH2:1]
product: O=C(C1=[C:2]=C[N-]C=C1)[CH3:1]
bonds: broken C2–H3; formed C1–H3
barrier: 1.93 ± 0.03 eV
reaction energy: 1.07 ± 0.03 eV

reactant: [O-]C(c1ccnc[cH:2]1)=[CH2:1]
product: [O-]C1=C2C=CN=C[CH:2]2[CH2:1]1
bonds: formed C1–C2
barrier: 2.19 ± 0.03 eV
reaction energy: 1.33 ± 0.03 eV

reactant: c1cc(C(=[CH2:1])[O-:2])ccn1
product: c1cc(C(=[CH-:1])[OH:2])ccn1
bonds: broken C1–H3; formed O2–H3
barrier: 2.56 ± 0.03 eV
reaction energy: 1.63 ± 0.03 eV

reactant: [O-]C(c1cc[n:2]cc1)=[CH2:1]
product: [O-]C1=C2C=C[N:2](C=C2)[CH2:1]1
bonds: formed C1–N2
barrier: 4.26 ± 0.03 eV
reaction energy: 3.39 ± 0.03 eV

reactant: [O-][C:2](=[CH2:1])[c:3]1ccncc1
product: [O-]/[CH:2]=[CH:1]\[c:3]1ccncc1
bonds: broken C1–H4, C2–C3; formed C1–C3, C2–H4
barrier: 4.41 ± 0.03 eV
reaction energy: -0.44 ± 0.03 eV


reactant: CNC[CH:1]1[NH:2][O:3][PH:4]1
product: CNC/[CH:1]=[NH+:2]\[PH:4][O-:3]
bonds: broken C1–P4, N2–O3; formed N2–P4
barrier: 1.32 ± 0.09 eV
reaction energy: -1.70 ± 0.02 eV

reactant: CNC[CH:1]1[NH:2][O:3][PH:4]1
product: CNC/[CH:1]=[NH+:2]/[PH:4][O-:3]
bonds: broken C1–P4, N2–O3; formed N2–P4
barrier: 1.40 ± 0.09 eV
reaction energy: -1.97 ± 0.02 eV

reactant: CNCC1[NH:1]O[PH:2]1
product: CNCC1[NH2+:1]O[P-:2]1
bonds: broken P2–H3; formed N1–H3
barrier: 2.36 ± 0.02 eV
reaction energy: 1.86 ± 0.02 eV